Loss of ammonia, calculated barrier and reaction energy (electronic energies, gas phase; products apart; closed-shell steps only; ±0.6 kcal/mol)

barrier, reaction energy in kcal/mol
- N/N=C1/CCC(N)(N)C1 → N.N=C1CC/C(=N/N)C1: 58.9, 12.7
- C/C=C(\C)C(C)SN → C/C=C(\C)C(C)=S.N: 61.7, 2.8
- CNOC/C=N/C(C)N → C/C=N\C=C\ONC.N: 71.7, 14.3
- C[C@@H]1CC[C@@H]1C(C)(C)N → C=C(C)[C@H]1CC[C@H]1C.N: 72.7, 14.2
- C[C@@H]1C[C@@H](N)CCC1(C)C → CC1C=CCCC1(C)C.N: 77.2, 14.1
- C[C@@H](F)[C@@H](N)OCN → C/C(F)=C/OCN.N: 86.8, 22.1